Calculated reaction path (gas phase, no zero-point energy; ±0.5 kcal/mol)

CC1=NSCC1O → Cc1ccsn1.O (loss of water)

14
reactant, positions in Å
C 0.58 -0.64 1.80
C 0.16 0.28 0.69
N 0.28 1.55 0.80
S -0.23 2.38 -0.59
C -0.92 0.90 -1.39
C -0.31 -0.28 -0.64
O 0.81 -0.75 -1.40
H 0.94 -0.06 2.64
H 1.38 -1.30 1.47
H -0.25 -1.26 2.12
H -0.65 0.86 -2.44
H -2.00 0.91 -1.29
H -1.04 -1.08 -0.51
H 1.23 -1.45 -0.91

14
transition state, 58.5 kcal/mol above the reactant
C 0.58 -0.61 1.89
C 0.05 0.28 0.82
N 0.31 1.57 0.82
S -0.35 2.35 -0.47
C -0.99 0.88 -1.22
C -0.70 -0.19 -0.30
O 0.69 -0.71 -1.71
H 0.99 -0.01 2.70
H 1.36 -1.25 1.49
H -0.21 -1.25 2.29
H -0.11 0.44 -1.97
H -1.94 0.95 -1.73
H -1.16 -1.16 -0.35
H 1.47 -1.24 -1.92

14
product, -14.7 kcal/mol relative to the reactant
C 0.48 -0.58 1.71
C -0.17 0.38 0.76
N 0.17 1.65 0.77
S -0.68 2.46 -0.39
C -1.53 1.10 -0.94
C -1.15 0.01 -0.21
O 1.51 -1.26 -1.59
H 1.10 -0.03 2.41
H 1.09 -1.29 1.16
H -0.28 -1.13 2.27
H 0.93 -0.50 -1.52
H -2.25 1.15 -1.75
H -1.53 -0.99 -0.34
H 2.30 -0.93 -2.01

Bond lengths, start to saddle to product (Å; atoms in order): C5-H11 1.09, 1.24, 2.99; C6-O7 1.43, 2.04, 3.26; O7-H11 2.40, 1.43, 0.96